Loss of nitrogen: 12 computed examples (gas phase, no zero-point energy; closed-shell steps only)

barrier in kcal/mol
C=C=C1CN=NC1 | C=C1CC1=C.N#N | 39 ± 2
CCC(O)CN=[N+]=[N-] | C=NC(O)CC.N#N | 46 ± 2
CC(O)CN=[N+]=[N-] | CC(O)C=N.N#N | 43 ± 2
CC(O)CN=[N+]=[N-] | C=NC(C)O.N#N | 45 ± 2
[N-]=[N+]=NCC(O)CCO | N#N.OC1CC[OH+][N-]C1 | 48 ± 2
[N-]=[N+]=NCC(O)CCO | C=NC(O)CCO.N#N | 49 ± 2
[N-]=[N+]=NC(=O)CC(O)CC(=O)O | N#N.O=C=NCC(O)CC(=O)O | 30 ± 1
CC(O)CC(=O)N=[N+]=[N-] | CC(O)CN=C=O.N#N | 30 ± 1
CCCC(O)CC(=O)N=[N+]=[N-] | CCCC(O)CN=C=O.N#N | 28 ± 1
CC[C@H]1SN2N[C@@H]12 | CCC1CS1.N#N | 59 ± 1
[N-]=[N+]=NC(=O)CC(O)Cc1ccccc1 | N#N.O=C=NCC(O)Cc1ccccc1 | 28 ± 1
[N-]=[N+]=NCC(O)CCO | N#N.N=CC(O)CCO | 43 ± 2